Calculated relative energies of isomers, kJ/mol (electronic energies, gas phase; best shapes found; machine-learned potential)

CC/C(O)=N\O  0
CCC(O)N=O  83 ± 2
CCC([O-])[NH+]=O  221 ± 2

C[C@H]1NCCC[C@H]1F  0
C[C@H]1NC[C@@H](C)[C@H]1F  19 ± 2
C=N[C@H](C)[C@H](F)CC  69 ± 2

O=C1C(=O)[C@H]([SiH3])[C@H]1O  0
O=C=COC([SiH3])C=O  99 ± 2
O=C=C1O[C@H]([SiH3])[C@H]1O  150 ± 2
O=CC([SiH3])OC#CO  231 ± 2

C/C=C\C=C(C)C  0
C=C(C)/C=C/CC  3 ± 1
C=C/C=C\C(C)C  15 ± 1
C=C(C)/C=C\CC  20 ± 1
CC1C=CC1(C)C  51 ± 1

N=NC(=O)CCl  0
ClCC1=NNO1  154 ± 2
ClCC1=[NH+][N-]O1  224 ± 2

CCC1=C(C)[C@H](C)[C@@H](O)CO1  0
CC/C=C(\C)[C@H](C)[C@@H](O)C=O  33 ± 2
CC[C@H]1OC[C@@H]2O[C@@]1(C)[C@@H]2C  64 ± 2
CC/C(OC)=C(\C)C(C)C=O  72 ± 2

C[C@H]1CC[C@@H](O)[C@@]1(C)O  0
CCCCC(O)C(C)=O  14 ± 2
CCCC[C@H]1O[C@]1(C)O  96 ± 2

C/N=C\N=C\N  0
C=N/C=N\CN  68 ± 2
NCN1C=NC1  111 ± 2

CC(C)/C(=C\N)CO  0
C=CCC(CN)CO  30 ± 2
C[C@H]1C[C@@]1(CN)CO  31 ± 2

C=C1OCN[C@]1(C)[C@@H](Br)OC  0
COC(Br)/C(C)=C(\C)OC=N  11 ± 3
[CH]N[C@](C)(C(C)=O)[C@H](Br)OC  135 ± 3